[R]CS with cyanide (substitution at carbon): computed barriers against R (electronic energies, gas phase; relative to the pair in contact; lowest routes found; machine-learned potential)

R = cyanomethyl: N#CCCS.[C-]#N → N#CCCC#N.[SH-]

barrier, eV
CN(C)CS.[C-]#N → CN(C)CC#N.[SH-]: 0.91 ± 0.02
COC(=O)CS.[C-]#N → COC(=O)CC#N.[SH-]: 1.12 ± 0.02
CS.[C-]#N → CC#N.[SH-]: 1.21 ± 0.01
CCS.[C-]#N → CCC#N.[SH-]: 1.42 ± 0.02
NCCS.[C-]#N → N#CCCN.[SH-]: 1.45 ± 0.02
SCC1CCC1.[C-]#N → N#CCC1CCC1.[SH-]: 1.49 ± 0.02
SCCCl.[C-]#N → N#CCCCl.[SH-]: 1.51 ± 0.02
N#CCCS.[C-]#N → N#CCCC#N.[SH-]: 1.51 ± 0.02
SCCc1ccccc1.[C-]#N → N#CCCc1ccccc1.[SH-]: 1.51 ± 0.03
NC(=O)CS.[C-]#N → N#CCC(N)=O.[SH-]: 1.70 ± 0.02
CC(C)(C)CS.[C-]#N → CC(C)(C)CC#N.[SH-]: 1.74 ± 0.02